Computed reactions, easiest found (gas phase, electronic energies; products apart; closed-shell steps only; machine-learned potential)

reactant: CC1(C)CB[SiH2]CC1
product: BC1[SiH2]CCC1(C)C
barrier: 28.4 ± 0.6 kcal/mol
reaction energy: -7.3 ± 0.6 kcal/mol

reactant: CC1(C)CB[SiH2]CC1
product: CC1(C)BC[SiH2]CC1
barrier: 41.4 ± 0.6 kcal/mol
reaction energy: -16.6 ± 0.6 kcal/mol

reactant: CC1(C)CB[SiH2]CC1
product: CB[SiH2]CC=C(C)C
barrier: 77.8 ± 2.1 kcal/mol
reaction energy: 14.6 ± 0.6 kcal/mol

reactant: CC1(C)CB[SiH2]CC1
product: CC[SiH2]BC=C(C)C
barrier: 81.7 ± 0.6 kcal/mol
reaction energy: 11.3 ± 0.6 kcal/mol

reactant: CC1(C)CB[SiH2]CC1
product: C.CC1=CB[SiH2]CC1
barrier: 84.9 ± 0.6 kcal/mol
reaction energy: 12.3 ± 0.6 kcal/mol

* * *

reactant: C#CC(C)(CC[SiH3])OCC
product: C=C=C(C)CC[SiH3].CC=O
barrier: 44.9 ± 0.7 kcal/mol
reaction energy: 3.8 ± 0.7 kcal/mol

reactant: C#CC(C)(CC[SiH3])OCC
product: CCOC1(C)C=C[SiH2]CC1
barrier: 53.0 ± 0.7 kcal/mol
reaction energy: -38.2 ± 0.7 kcal/mol

reactant: C#CC(C)(CC[SiH3])OCC
product: C=C1[SiH2]CCC1(C)OCC
barrier: 53.9 ± 0.7 kcal/mol
reaction energy: -33.8 ± 0.7 kcal/mol

reactant: C#CC(C)(CC[SiH3])OCC
product: C=C=C(C)OCC.C=C[SiH3]
barrier: 54.2 ± 0.7 kcal/mol
reaction energy: 22.6 ± 0.7 kcal/mol

reactant: C#CC(C)(CC[SiH3])OCC
product: CCOC1(C)CCC=C1[SiH3]
barrier: 68.7 ± 0.7 kcal/mol
reaction energy: -32.6 ± 0.7 kcal/mol

* * *

reactant: CB1OC[C@@H]2C[C@H]12
product: CB1CC=CCO1
barrier: 65.2 ± 2.1 kcal/mol
reaction energy: -6.9 ± 0.5 kcal/mol

reactant: CB1OC[C@@H]2C[C@H]12
product: C=BOCC1CC1
barrier: 76.8 ± 0.5 kcal/mol
reaction energy: 51.7 ± 0.5 kcal/mol

reactant: CB1OC[C@@H]2C[C@H]12
product: CB1C=CCCO1
barrier: 95.2 ± 0.5 kcal/mol
reaction energy: -8.7 ± 0.5 kcal/mol

* * *

reactant: C=N[C@]1(N=S)C[C@H](ON)C1
product: C#N.NOC1CC(=NS)C1
barrier: 26.5 ± 2.1 kcal/mol
reaction energy: -16.0 ± 2.1 kcal/mol

* * *

reactant: C[C@@]1(OBr)OC[C@@]1(C)[C@@H](N)Cl
product: C[C@@]1(OBr)OC[C@@]1(C)C=N.Cl
barrier: 27.9 ± 0.8 kcal/mol
reaction energy: 18.7 ± 0.8 kcal/mol

reactant: C[C@@]1(OBr)OC[C@@]1(C)[C@@H](N)Cl
product: C=C1OC[C@@]1(C)[C@@H](N)Cl.OBr
barrier: 53.3 ± 0.8 kcal/mol
reaction energy: 22.4 ± 0.8 kcal/mol

reactant: C[C@@]1(OBr)OC[C@@]1(C)[C@@H](N)Cl
product: C=C(C)C(N)Cl.CC(=O)OBr
barrier: 57.9 ± 0.8 kcal/mol
reaction energy: -6.6 ± 0.8 kcal/mol

reactant: C[C@@]1(OBr)OC[C@@]1(C)[C@@H](N)Cl
product: C/C(OBr)=C(/C)C(N)Cl.C=O
barrier: 67.5 ± 0.8 kcal/mol
reaction energy: 20.4 ± 0.8 kcal/mol

* * *

reactant: C=NC(C)=C=S
product: CC1=NCC1=S
barrier: 26.6 ± 0.5 kcal/mol
reaction energy: -6.8 ± 0.4 kcal/mol

reactant: C=NC(C)=C=S
product: Cc1[c-][sH+]cn1
barrier: 50.2 ± 0.4 kcal/mol
reaction energy: 37.7 ± 0.5 kcal/mol

reactant: C=NC(C)=C=S
product: C=NC(=C)C=S
barrier: 60.8 ± 0.4 kcal/mol
reaction energy: -3.8 ± 0.4 kcal/mol

reactant: C=NC(C)=C=S
product: C/N=C1\CC1=S
barrier: 64.4 ± 0.4 kcal/mol
reaction energy: 24.5 ± 0.4 kcal/mol

reactant: C=NC(C)=C=S
product: C=NC1=C(S)C1
barrier: 80.0 ± 0.5 kcal/mol
reaction energy: 30.0 ± 0.4 kcal/mol

* * *

reactant: C#C/N=C(\C#N)C(C)O
product: CC(O)C1=C=NC=C=N1
barrier: 32.5 ± 0.6 kcal/mol
reaction energy: 20.4 ± 0.6 kcal/mol

reactant: C#C/N=C(\C#N)C(C)O
product: C=C=N[C@@]1(C#N)C[C@H]1O
barrier: 75.5 ± 0.7 kcal/mol
reaction energy: -0.3 ± 0.6 kcal/mol

* * *

reactant: COC1(CNN(C)CN)CC1
product: CNCN.COC1(C=N)CC1
barrier: 71.5 ± 0.8 kcal/mol
reaction energy: -5.8 ± 0.8 kcal/mol